Calculated relative energies of isomers, kcal/mol (gas phase, no zero-point energy; best shapes found; ±0.5 kcal/mol)

CC(F)CC(N)=S  0
CC(CF)C(N)=S  4
CC(CF)C(=N)S  16
C/C(CF)=C(\N)S  20
C/C(CF)=C(/[NH3+])[S-]  38